Calculated reaction path (gas phase, no zero-point energy; machine-learned potential, ±0.8 kcal/mol)

C=C/C=N\c1ccc(N)cc1 → NC1=C[C@H]2C3=C[C@@H]1C[C@@H]2C=N3

Start (Å)
C 2.11 1.29 0.63
C 2.90 0.38 0.06
C 2.60 -0.42 -1.15
N 1.48 -0.84 -1.61
C 0.28 -0.63 -0.90
C 0.05 -1.23 0.34
C -1.16 -1.05 1.00
C -2.16 -0.26 0.44
N -3.40 -0.12 1.08
C -1.94 0.31 -0.81
C -0.74 0.12 -1.48
H 2.47 1.87 1.47
H 1.11 1.49 0.27
H 3.91 0.24 0.44
H 3.48 -0.69 -1.74
H 0.83 -1.83 0.79
H -1.32 -1.52 1.96
H -3.36 -0.24 2.08
H -3.89 0.73 0.85
H -2.72 0.90 -1.28
H -0.58 0.55 -2.46

Saddle point (Å), 57.1 kcal/mol above the start
C 0.79 1.24 -0.01
C 1.60 0.06 0.07
C 2.21 -0.52 -1.18
N 1.44 -1.20 -1.96
C 0.19 -1.16 -1.26
C 0.36 -1.46 0.14
C -0.70 -1.19 1.06
C -1.45 -0.10 0.78
N -2.43 0.42 1.62
C -1.16 0.58 -0.46
C -0.70 -0.19 -1.58
H 0.68 1.82 0.90
H 0.84 1.84 -0.91
H 2.15 -0.07 0.99
H 3.26 -0.39 -1.44
H 1.04 -2.27 0.37
H -0.77 -1.72 2.00
H -2.30 0.23 2.60
H -2.68 1.38 1.45
H -1.72 1.48 -0.66
H -0.66 0.28 -2.56

Product (Å), +34.0 kcal/mol from the start
C 0.60 1.18 -0.06
C 1.52 -0.07 0.08
C 2.18 -0.54 -1.23
N 1.42 -1.24 -1.99
C 0.18 -1.17 -1.24
C 0.54 -1.29 0.23
C -0.58 -1.07 1.17
C -1.37 -0.03 0.86
N -2.56 0.35 1.45
C -0.89 0.73 -0.34
C -0.70 -0.20 -1.53
H 0.64 1.76 0.87
H 0.94 1.83 -0.87
H 2.23 0.04 0.90
H 3.21 -0.35 -1.50
H 1.10 -2.20 0.42
H -0.77 -1.74 2.00
H -2.73 -0.06 2.36
H -2.72 1.35 1.46
H -1.52 1.58 -0.56
H -0.77 0.21 -2.53

Bond lengths, start to saddle to product (Å; atoms in order): C1–C10 4.41, 2.10, 1.58; C2–C6 3.28, 1.97, 1.57